Isomers by computed energy, kJ/mol (gas phase, electronic energies; best shapes found; from a machine-learned potential)

| isomer | energy |
|---|---|
| C=C1[C@@H](F)OCC[C@H]1N | 0 |
| C=C1[C@H](CN)CO[C@@H]1F | 14 ± 3 |
| C/C(=C\F)C(N)CC=O | 26 ± 3 |
| C=C[C@@H](N)C(=C)[C@H](O)F | 35 ± 3 |
| C=C(C=N)C(F)OCC | 52 ± 3 |

| isomer | energy |
|---|---|
| C=C(C(N)=O)C(C)Cl | 0 |
| C=C(C(=N)O)C(C)Cl | 52 ± 2 |
| C[C@H](Cl)[C@]1(C)NC1=O | 127 ± 2 |
| C[C@H](Cl)[C@@]1(C)OC1=N | 139 ± 2 |
| CC(Cl)C1=C(O)NC1 | 153 ± 2 |
| C[C@H](Cl)[C@@]1(C)N=C1O | 161 ± 2 |

| isomer | energy |
|---|---|
| CNC1CCC1=N | 0 |
| CNC1CC=C1N | 17 ± 2 |
| C/N=C/CC[C]N | 108 ± 2 |
| C[NH2+][CH-]CCC#N | 143 ± 2 |

| isomer | energy |
|---|---|
| C=NCCC(=S)CNC | 0 |
| C=NCC(=S)CCNC | 8 ± 3 |
| CN1CCC(=S)CN1C | 32 ± 3 |
| CN1CC=C(S)CN1C | 40 ± 3 |
| C=NN(C)CCC(=C)S | 67 ± 3 |
| CN1C2CC2([S-])C[NH+]1C | 221 ± 3 |

| isomer | energy |
|---|---|
| N=CCCOC(=O)C=O | 0 |
| NC1CCOC(=C=O)O1 | 104 ± 3 |
| N=CCCOC(O)=C=O | 164 ± 3 |
| [NH2+]=C1CCO/C(=C\[O-])O1 | 185 ± 3 |

| isomer | energy |
|---|---|
| C=C1CC=CCC1=C=O | 0 |
| C=C1C=C[C@H]2C[C@@]12C=O | 9 ± 2 |
| C[C@]12C[C@H]1C=CC2=C=O | 26 ± 2 |
| O=C=C1C[C@H]2C[C@]13C[C@H]23 | 265 ± 2 |

| isomer | energy |
|---|---|
| C=C/C(=C(/Cl)C=O)C(S)Cl | 0 |
| C=C=C([C@H](S)Cl)[C@H](Cl)C=O | 65 ± 3 |
| C=C=C([C@H](S)Cl)[C@@]1(Cl)CO1 | 148 ± 3 |

| isomer | energy |
|---|---|
| CC(=O)C(C)CCO | 0 |
| C[C@H]1OCCO[C@H]1C | 45 ± 1 |
| C/C=C(/C)OCCO | 88 ± 1 |

| isomer | energy |
|---|---|
| COC1=NCSC1(C)F | 0 |
| C=NC(C)(F)C(=S)OC | 72 ± 3 |
| C=C(F)C1(OC)NCS1 | 142 ± 3 |
| CO[C@]12SCN1[C@@]2(C)F | 182 ± 3 |

| isomer | energy |
|---|---|
| CC1=CC=CCO1 | 0 |
| CC1=CCC1C=O | 60 ± 1 |
| C=C1C=CC1CO | 119 ± 1 |
| C[C@]12C=C[C@H]1CO2 | 152 ± 1 |
| CC1=C[C@H]2OC[C@@H]12 | 156 ± 1 |